Calculated reactions (electronic energies, gas phase; reactants and products apart)

C[OH:3].FCCN=[C:1]=[NH:2]>>C[O:3]/[C:1](=N\CCF)[NH2:2]
broken O3-H4; formed C1-O3, N2-H4
reaction energy -21.6 ± 0.6 kcal/mol; activation energy 33.3 ± 0.6 kcal/mol

C[OH:3].N=[C:2]=[N:1]CCF>>C[O:3][C:2](=N)[NH:1]CCF
broken O3-H4; formed N1-H4, C2-O3
reaction energy -26.8 ± 0.6 kcal/mol; activation energy 33.4 ± 0.6 kcal/mol

C[OH:3].N=[C:2]=[N:1]C[SiH3]>>C[O:3][C:2](=N)[NH:1]C[SiH3]
broken O3-H4; formed N1-H4, C2-O3
reaction energy -26.7 ± 0.5 kcal/mol; activation energy 32.3 ± 0.5 kcal/mol

C[OH:2].N=C=NC[SiH3:1]>>C[O:2][SiH2:1]CN=C=N.[H:3][H:4]
broken Si1-H3, O2-H4; formed Si1-O2, H3-H4
reaction energy -19.2 ± 0.5 kcal/mol; activation energy 33.7 ± 0.5 kcal/mol

C[OH:3].[SiH3]CN=[C:1]=[NH:2]>>C[O:3]/[C:1](=N\C[SiH3])[NH2:2]
broken O3-H4; formed C1-O3, N2-H4
reaction energy -22.3 ± 0.5 kcal/mol; activation energy 33.9 ± 0.5 kcal/mol

[CH3:3][OH:4].[SiH3]CN=[C:1]=[NH:2]>>[SiH3]C/N=[C:1](/[NH:2][CH3:3])[OH:4]
broken C3-O4; formed C1-O4, N2-C3
reaction energy -29.5 ± 0.5 kcal/mol; activation energy 71.8 ± 0.5 kcal/mol

C[OH:3].FC(F)CN=[C:1]=[NH:2]>>C[O:3]/[C:1](=N\CC(F)F)[NH2:2]
broken O3-H4; formed C1-O3, N2-H4
reaction energy -23.1 ± 0.6 kcal/mol; activation energy 33.3 ± 0.6 kcal/mol

N=[C:2]=[N:1]CC(F)F.O[CH3:3]>>N=[C:2]([NH:1]CC(F)F)[CH2:3]O
broken C3-H4; formed N1-H4, C2-C3
reaction energy -27.9 ± 0.6 kcal/mol; activation energy 75.5 ± 0.6 kcal/mol

C[C:1](CN=C=N)=[O:2].C[OH:3]>>C[C:1](CN=C=N)([OH:2])[O:3]C
broken O3-H4; formed C1-O3, O2-H4
reaction energy -13.2 ± 0.6 kcal/mol; activation energy 31.8 ± 0.6 kcal/mol

CC(=O)C[N:1]=[C:2]=N.C[OH:3]>>CC(=O)C[NH:1][C:2](=N)[O:3]C
broken O3-H4; formed N1-H4, C2-O3
reaction energy -27.6 ± 0.6 kcal/mol; activation energy 33.6 ± 0.6 kcal/mol

C[C:2](=O)[CH2:1]N=C=N.C[OH:3]>>C[C:2](=O)[O:3]C.N=C=N[CH3:1]
broken C1-C2, O3-H4; formed C1-H4, C2-O3
reaction energy -12.8 ± 0.6 kcal/mol; activation energy 62.0 ± 0.6 kcal/mol

CC#CCN=[C:1]=[NH:2].C[OH:3]>>CC#CC/N=[C:1](/[NH2:2])[O:3]C
broken O3-H4; formed C1-O3, N2-H4
reaction energy -20.8 ± 0.7 kcal/mol; activation energy 34.2 ± 0.6 kcal/mol

C[C:2]#[C:1]CN=C=N.C[OH:3]>>C/[C:2](=[CH:1]\CN=C=N)[O:3]C
broken O3-H4; formed C1-H4, C2-O3
reaction energy -32.0 ± 0.6 kcal/mol; activation energy 45.9 ± 0.6 kcal/mol

C[C:2]#[C:1]CN=C=N.C[OH:3]>>C/[CH:2]=[C:1](\CN=C=N)[O:3]C
broken O3-H4; formed C1-O3, C2-H4
reaction energy -31.1 ± 0.6 kcal/mol; activation energy 49.4 ± 0.6 kcal/mol

C[C:2]#[C:1]CN=C=N.C[OH:3]>>C/[C:2](=[CH:1]/CN=C=N)[O:3]C
broken O3-H4; formed C1-H4, C2-O3
reaction energy -31.2 ± 0.6 kcal/mol; activation energy 77.3 ± 0.7 kcal/mol

C[N:1]=[C:2]=N.C[OH:3]>>C[NH:1][C:2](=N)[O:3]C
broken O3-H4; formed N1-H4, C2-O3
reaction energy -27.1 ± 0.4 kcal/mol; activation energy 31.7 ± 0.4 kcal/mol

C[N:1]=[C:2]=N.[CH3:3][OH:4]>>C[N:1]([C:2](=N)[OH:4])[CH3:3]
broken C3-O4; formed N1-C3, C2-O4
reaction energy -31.2 ± 0.4 kcal/mol; activation energy 69.7 ± 0.4 kcal/mol

CC(=O)OCN=[C:1]=[NH:2].C[OH:3]>>CC(=O)OC/N=[C:1](/[NH2:2])[O:3]C
broken O3-H4; formed C1-O3, N2-H4
reaction energy -22.6 ± 0.7 kcal/mol; activation energy 35.4 ± 0.7 kcal/mol

C[C:1](OCN=C=N)=[O:2].C[OH:3]>>C[C:1](OCN=C=N)([OH:2])[O:3]C
broken O3-H4; formed C1-O3, O2-H4
reaction energy +1.4 ± 0.7 kcal/mol; activation energy 39.3 ± 0.7 kcal/mol

CC(=O)[O:2][CH2:1]N=C=N.C[OH:3]>>CC(=O)[OH:2].C[O:3][CH2:1]N=C=N
broken C1-O2, O3-H4; formed C1-O3, O2-H4
reaction energy -2.7 ± 0.7 kcal/mol; activation energy 53.7 ± 0.7 kcal/mol

CC(=O)OCN=C=[NH:1].[CH3:2][OH:3]>>CC(=O)OCN=C=[N:1][CH3:2].[OH2:3]
broken N1-H4, C2-O3; formed N1-C2, H4-O3
reaction energy -7.3 ± 0.7 kcal/mol; activation energy 66.6 ± 0.8 kcal/mol

C[OH:3].N=[C:2]=[N:1]CCC(=O)O>>C[O:3][C:2](=N)[NH:1]CCC(=O)O
broken O3-H4; formed N1-H4, C2-O3
reaction energy -27.5 ± 0.7 kcal/mol; activation energy 33.8 ± 0.7 kcal/mol

C[OH:3].O=C(O)CCN=[C:1]=[NH:2]>>C[O:3]/[C:1](=N\CCC(=O)O)[NH2:2]
broken O3-H4; formed C1-O3, N2-H4
reaction energy -20.0 ± 0.7 kcal/mol; activation energy 35.2 ± 0.7 kcal/mol

C[OH:3].N=C=NCC[C:1](O)=[O:2]>>C[O:3][C:1](O)(CCN=C=N)[OH:2]
broken O3-H4; formed C1-O3, O2-H4
reaction energy -1.1 ± 0.7 kcal/mol; activation energy 40.4 ± 0.7 kcal/mol

C[OH:3].N=[C:2]=[N:1]CC1CC1>>C[O:3][C:2](=N)[NH:1]CC1CC1
broken O3-H4; formed N1-H4, C2-O3
reaction energy -26.7 ± 0.6 kcal/mol; activation energy 33.9 ± 0.6 kcal/mol

C[N:3]=[N+]=[N-:4].N=C=NCc1cc[c:1](Cl)[cH:2]c1>>C[N:3]1N=[N:4][C@@:1]2(Cl)C=CC(CN=C=N)=C[C@H:2]21
formed C1-N4, C2-N3
reaction energy +3.7 ± 1.1 kcal/mol; activation energy 34.1 ± 1.1 kcal/mol

C[N:3]=[N+]=[N-:4].N=C=NCc1cc[c:1](Cl)[cH:2]c1>>C[N:3]1N=[N:4][C@H:2]2C=C(CN=C=N)C=C[C@:1]21Cl
formed C1-N3, C2-N4
reaction energy +0.9 ± 1.1 kcal/mol; activation energy 34.1 ± 1.1 kcal/mol

Clc1ccc(CN=[C:1]=[NH:2])cc1.[N+](=[N:4][CH3:3])=[N-:5]>>Clc1ccc(C/N=[C:1](/[NH:2][CH3:3])[N:5]=[N+]=[N-:4])cc1
broken C3-N4; formed C1-N5, N2-C3
reaction energy -22.3 ± 1.1 kcal/mol; activation energy 69.0 ± 1.1 kcal/mol

CO[OH:3].C[N:1]=[C:2]=N>>CO[O:3][C:2](=N)[NH:1]C
broken O3-H4; formed N1-H4, C2-O3
reaction energy -25.3 ± 0.5 kcal/mol; activation energy 35.2 ± 0.5 kcal/mol

CO[OH:3].N=[C:2]=[N:1]CF>>CO[O:3][C:2](=N)[NH:1]CF
broken O3-H4; formed N1-H4, C2-O3
reaction energy -27.5 ± 0.6 kcal/mol; activation energy 33.6 ± 0.6 kcal/mol

CO[OH:3].FCN=[C:1]=[NH:2]>>CO[O:3]/[C:1](=N\CF)[NH2:2]
broken O3-H4; formed C1-O3, N2-H4
reaction energy -22.9 ± 0.6 kcal/mol; activation energy 33.7 ± 0.6 kcal/mol